Calculated start, saddle point and product (gas phase, electronic energies; machine-learned potential, ±0.8 kcal/mol)

C/C=C(/PC)N([SiH3])C(C)=O → C/C=C(/[P-]C)[NH+]([SiH3])C(C)=O ([1,3] hydrogen shift)

24
reactant, positions in Å
C -0.14 -2.70 0.27
C 0.90 -1.71 -0.14
C 0.69 -0.43 -0.48
P 2.12 0.60 -0.97
C 1.84 2.10 0.06
N -0.62 0.15 -0.46
Si -1.55 0.54 -1.91
C -1.31 0.47 0.68
C -0.69 0.20 2.03
O -2.42 0.96 0.55
H -1.15 -2.30 0.17
H 0.01 -3.01 1.30
H -0.07 -3.60 -0.34
H 1.93 -2.06 -0.17
H 1.53 1.12 -2.16
H 2.46 2.90 -0.33
H 0.80 2.43 0.07
H 2.16 1.90 1.08
H -2.78 -0.26 -1.97
H -1.82 1.98 -2.02
H -0.65 0.12 -3.01
H -1.18 0.85 2.75
H 0.38 0.36 2.03
H -0.88 -0.83 2.31

24
transition state, 68.7 kcal/mol above the reactant
C -0.41 -2.51 0.07
C 0.80 -1.67 -0.19
C 0.86 -0.37 -0.50
P 2.20 0.71 -1.08
C 2.20 1.90 0.37
N -0.40 0.44 -0.63
Si -1.45 0.08 -2.09
C -1.19 0.83 0.54
C -0.66 0.47 1.89
O -2.21 1.43 0.33
H -1.34 -1.95 -0.03
H -0.38 -2.92 1.08
H -0.46 -3.35 -0.62
H 1.76 -2.18 -0.12
H 0.20 1.28 -1.05
H 2.84 2.73 0.09
H 1.23 2.33 0.63
H 2.62 1.44 1.27
H -2.57 -0.74 -1.62
H -1.89 1.37 -2.64
H -0.56 -0.64 -3.00
H -1.18 1.06 2.63
H 0.41 0.62 1.94
H -0.85 -0.59 2.07

24
product, 67.0 kcal/mol relative to the reactant
C -0.72 -2.46 0.10
C 0.59 -1.78 -0.13
C 0.84 -0.48 -0.44
P 2.33 0.28 -1.08
C 2.30 1.88 -0.08
N -0.37 0.46 -0.48
Si -1.32 0.24 -2.04
C -1.21 0.61 0.75
C -0.47 0.50 2.04
O -2.37 0.84 0.60
H -1.58 -1.79 0.08
H -0.72 -2.97 1.06
H -0.90 -3.23 -0.66
H 1.48 -2.39 -0.06
H 0.12 1.36 -0.58
H 3.12 2.48 -0.47
H 1.42 2.53 -0.17
H 2.50 1.72 0.99
H -2.40 -0.71 -1.74
H -1.85 1.57 -2.37
H -0.35 -0.25 -3.01
H -1.11 0.86 2.84
H 0.45 1.07 1.99
H -0.19 -0.54 2.20

Bond lengths, start to saddle to product (Å; atoms in order): P4-H15 1.41, 2.08, 2.51; N6-H15 2.90, 1.12, 1.03


CS(=O)CNC(=O)CC(=O)O → C=NC(=O)CC(=O)O.CSO

20
reactant, positions in Å
C 1.51 -1.14 0.79
C 0.33 -0.27 1.19
O -0.55 -0.68 1.92
N 0.37 1.00 0.70
C -0.75 1.87 0.82
C 1.21 -1.93 -0.45
O 0.21 -1.84 -1.12
O 2.21 -2.78 -0.73
S -1.40 2.25 -0.85
C -2.11 0.65 -1.19
O -0.17 2.37 -1.68
H 2.41 -0.56 0.61
H 1.72 -1.83 1.61
H 1.00 1.22 -0.06
H -0.46 2.84 1.24
H -1.52 1.41 1.43
H 1.95 -3.25 -1.54
H -1.36 -0.13 -1.06
H -2.96 0.49 -0.52
H -2.44 0.68 -2.22

20
transition state, 26.7 kcal/mol above the reactant
C 1.62 -1.08 0.70
C 0.43 -0.27 1.17
O -0.50 -0.81 1.72
N 0.56 1.11 0.93
C -0.49 1.81 1.29
C 1.31 -1.78 -0.60
O 0.37 -1.54 -1.31
O 2.24 -2.71 -0.89
S -1.59 2.13 -0.84
C -2.31 0.51 -1.06
O -0.13 1.94 -1.51
H 2.49 -0.45 0.54
H 1.87 -1.83 1.45
H 0.46 1.57 -0.79
H -0.38 2.88 1.36
H -1.32 1.35 1.81
H 1.98 -3.09 -1.74
H -1.64 -0.25 -0.67
H -3.25 0.51 -0.51
H -2.50 0.34 -2.12

20
product, 23.1 kcal/mol relative to the reactant
C 1.53 -1.17 1.05
C 0.48 -0.47 1.86
O 0.01 -0.89 2.89
N 0.07 0.77 1.25
C -0.52 1.60 2.02
C 0.94 -1.62 -0.26
O -0.23 -1.74 -0.48
O 1.90 -1.90 -1.16
S -1.23 2.12 -1.75
C -2.00 0.61 -2.33
O 0.31 1.59 -1.45
H 2.37 -0.50 0.86
H 1.89 -2.04 1.59
H 0.30 1.26 -0.53
H -0.87 2.53 1.59
H -0.68 1.39 3.07
H 1.46 -2.18 -1.97
H -1.98 -0.15 -1.56
H -3.03 0.88 -2.56
H -1.51 0.26 -3.23

Bond lengths, start to saddle to product (Å; atoms in order): N4-H14 1.01, 1.78, 1.86; C5-S9 1.83, 2.42, 3.87; O11-H14 2.31, 1.00, 0.98


O=c1cc(-c2ccncc2)[nH]c(=O)[nH]1 → O=C1C=C(c2ccncc2)N=C([O-])[NH2+]1 (hydrogen shift)

21
reactant, positions in Å
O -3.48 -0.37 2.06
C -2.66 -0.52 1.19
C -1.34 0.08 1.15
C -0.51 -0.15 0.11
N -0.90 -0.98 -0.92
C -2.14 -1.60 -0.99
O -2.46 -2.29 -1.93
N -2.94 -1.34 0.09
C 0.85 0.41 0.01
C 1.13 1.69 0.50
C 2.42 2.17 0.39
N 3.43 1.49 -0.14
C 3.16 0.27 -0.60
C 1.89 -0.31 -0.55
H -1.04 0.69 1.98
H -0.33 -1.08 -1.74
H -3.86 -1.77 0.07
H 0.35 2.30 0.92
H 2.66 3.17 0.75
H 3.99 -0.28 -1.03
H 1.75 -1.32 -0.92

21
transition state, 82.8 kcal/mol above the reactant
O -3.76 0.22 1.33
C -2.76 -0.14 0.75
C -1.38 0.18 0.99
C -0.44 -0.22 0.07
N -0.75 -1.13 -0.95
C -1.80 -1.97 -0.56
O -1.91 -3.14 -0.46
N -2.90 -0.97 -0.47
C 0.93 0.32 0.03
C 1.33 1.39 0.84
C 2.64 1.84 0.76
N 3.56 1.32 -0.07
C 3.16 0.31 -0.85
C 1.88 -0.22 -0.83
H -1.16 0.82 1.81
H -2.00 -0.50 -1.27
H -3.86 -1.26 -0.62
H 0.65 1.87 1.52
H 2.98 2.65 1.39
H 3.91 -0.09 -1.51
H 1.61 -1.05 -1.47

21
product, 43.9 kcal/mol relative to the reactant
O -3.71 0.41 1.29
C -2.73 0.06 0.69
C -1.38 0.45 0.74
C -0.40 -0.20 0.02
N -0.55 -1.30 -0.75
C -1.73 -1.86 -0.92
O -2.09 -2.88 -1.42
N -2.96 -0.98 -0.40
C 1.00 0.29 0.08
C 1.41 1.34 0.91
C 2.74 1.73 0.90
N 3.68 1.17 0.13
C 3.28 0.17 -0.66
C 1.98 -0.31 -0.72
H -1.15 1.27 1.40
H -3.31 -0.49 -1.22
H -3.70 -1.62 -0.11
H 0.73 1.85 1.57
H 3.08 2.54 1.54
H 4.05 -0.28 -1.29
H 1.71 -1.13 -1.37

Bond lengths, start to saddle to product (Å; atoms in order): N5-H16 1.01, 1.43, 2.92; N8-H16 3.20, 1.29, 1.02